Lowest calculated barriers found (gas phase, electronic energies; reactants and products apart)

reaction, reaction energy, barrier (kcal/mol)
C=C(CS)C(C)(CC)C(N)=O >> C=C1CSC(=O)C1(C)CC.N  3.8 ± 0.8  43.0 ± 0.8
C=C(CS)C(C)(CC)C(N)=O >> C=C(CS)C(C)(CC)C(=N)O  13.1 ± 0.8  46.7 ± 0.8
C=C(CS)C(C)(CC)C(N)=O >> CCC(C)(C(N)=O)/C(C)=C/S  -3.9 ± 0.8  53.7 ± 0.8
C=C(CS)C(C)(CC)C(N)=O >> CC/C(C)=C(/C)CS.N=C=O  13.9 ± 0.8  55.9 ± 0.8
C=C(CS)C(C)(CC)C(N)=O >> CC[C@@]1(C)C(=O)NC[C@@H]1CS  -14.7 ± 0.8  82.9 ± 0.8
C=C(CS)C(C)(CC)C(N)=O >> CC[C@@]1(C)C(=N)OC[C@@H]1CS  2.4 ± 0.8  85.5 ± 2.1
C=C(CS)C(C)(CC)C(N)=O >> CC[C@@]1(C)C(=N)OC[C@H]1CS  4.5 ± 0.8  86.3 ± 2.1
C=C(CS)C(C)(CC)C(N)=O >> C=C(CS)C(C)CC.N=C=O  15.2 ± 0.8  88.0 ± 0.8
C=C(CS)C(C)(CC)C(N)=O >> CC[C@@]1(C)/C(=C\S)CO[C@H]1N  17.4 ± 0.8  93.5 ± 0.8
COC(=O)/C=C/c1ccc(C)cc1.[SiH4] >> COC(=O)C([SiH3])/C=C1/C=CC(C)=CC1  1.8 ± 1.0  41.8 ± 1.0
C=C[C@@H]1CN[C@H]1N >> C=CC=C.N=CN  0.8 ± 0.5  46.9 ± 0.6
C=C[C@@H]1CN[C@H]1N >> C/C=C/CNC=N  -16.6 ± 0.5  53.9 ± 0.5
C=C[C@@H]1CN[C@H]1N >> C=CC(C=N)CN  -6.8 ± 0.5  54.4 ± 0.5
C=C[C@@H]1CN[C@H]1N >> C=CC1C=NC1.N  17.3 ± 0.5  64.2 ± 0.5
C=C[C@@H]1CN[C@H]1N >> C=C/C=C/N.C=N  11.7 ± 0.5  65.3 ± 0.5